Hydrogen transfer between molecules, calculated barrier and reaction energy (electronic energies, gas phase; relative to separate molecules; products in contact)

(barrier, reaction energy; kcal/mol)
- CC(N)=O.[CH2-][S+](C)C → CC(=N)[O-].C[S+](C)C: 8.2 ± 0.6, 1.4 ± 0.6
- C=C(S)NCC.NCC(=O)S → CC/[NH+]=C(/C)S.NCC(=O)[S-]: 10.2 ± 0.8, -6.5 ± 0.8
- COCC(=O)Cl.[CH2-][S+](C)C → CO/C=C(\[O-])Cl.C[S+](C)C: 11.2 ± 0.7, -5.6 ± 0.7
- FC1=NCN=N1.S/N=N/C1CC1 → FC1=[N+]=NCN1.[S-]/N=N/C1CC1: 34.4 ± 2.2, 27.9 ± 2.2
- C/N=C(\Br)CN.COc1ncc(C)nn1 → C/N=C(\Br)C=[NH2+].COC1=NC=C(C)[N-]N1: 43.6 ± 2.3, 26.7 ± 2.3